[R]CBr with acetaldehyde enolate (substitution at carbon): calculated barriers against R (gas phase, no zero-point energy; relative to the pair in contact; products in contact; lowest routes found; from a machine-learned potential, ±0.6 kcal/mol)

R = nitro: C=C[O-].O=[N+]([O-])CBr → O=CCC[N+](=O)[O-].[Br-]

| R | barrier (kcal/mol) | reaction energy (kcal/mol) |
|---|---|---|
| silyl | 4.8 | -50.6 |
| formyl | 6.0 | -46.7 |
| nitro | 7.7 | -55.4 |
| ethynyl | 8.7 | -52.6 |
| methoxy | 8.7 | -42.9 |
| fluoro | 12.0 | -51.5 |
| difluoromethyl | 13.5 | -48.6 |
| methylsulfinyl | 14.3 | -52.4 |